Computed reactions and their energies (electronic energies, gas phase; ±0.03 eV)

C=C1OCNC(=C=C=S)C1=O
- C=C1OCN=C(C=C=S)C1=O: energy change -0.51 eV  ([1,3] hydrogen shift)
- C=NC(=C=C=S)C(=O)C(C)=O: energy change 0.36 eV
- C=c1oc[nH+]c(=C=C[S-])c1=O: energy change 1.06 eV  ([1,5] hydrogen shift)
- C=NC(=C=C=S)C(=O)C(=C)O: energy change 0.53 eV
- C=C1OC=[NH+]C(C#C[S-])=C1O: energy change 0.60 eV  ([1,5] hydrogen shift)